Calculated reactions (gas phase, no zero-point energy; relative to separate molecules; ±3 kJ/mol)

Reactions of CCCC=N.COC1(P)CC1

| product | barrier (kJ/mol) |
|---|---|
| CCCC(N)PC1(OC)CC1 | 158 |
| CCC.CO[C@]1(P)C[C@@H]1C=N | 445 |